Lowest calculated barriers found (electronic energies, gas phase; reactants and products apart; closed-shell steps only)

{
 "reactant": "C/C=C/C(=C=S)C#CCC=N",
 "reactions_ev": [
  {
   "product": "CC1C=C2C(=S)C2=C1CC=N",
   "reaction_energy": 1.28,
   "barrier": 3.13,
   "error": 0.03
  }
 ]
}

{
 "reactant": "CSSC1=CSCC1",
 "reactions_ev": [
  {
   "product": "C=S.S=C1CCSC1",
   "reaction_energy": 1.45,
   "barrier": 1.89,
   "error": 0.02
  },
  {
   "product": "CC1SCCC1=S=S",
   "reaction_energy": 0.19,
   "barrier": 2.55,
   "error": 0.09,
   "type": "[1,4] shift of a group"
  },
  {
   "product": "C/C=C(\\C=S)SSC",
   "reaction_energy": 0.78,
   "barrier": 3.21,
   "error": 0.02
  },
  {
   "product": "C=CC(C=S)SSC",
   "reaction_energy": 0.95,
   "barrier": 3.35,
   "error": 0.03
  }
 ]
}

{
 "reactant": "C=C1[C@H]2C=C[C@@H]12.CC(=S)/N=C/N",
 "reactions_ev": [
  {
   "product": "C=C1[C@@H]2C([C@H](N)/N=C(/C)S)=C[C@H]12",
   "reaction_energy": -0.37,
   "barrier": 1.2,
   "error": 0.04,
   "type": "addition"
  },
  {
   "product": "C=C1[C@@H]2C=C[C@]12[C@@H](N)/N=C(/C)S",
   "reaction_energy": -0.44,
   "barrier": 1.35,
   "error": 0.04,
   "type": "addition"
  },
  {
   "product": "CC1=N[C@@H](N)[C@]2(CS1)[C@@H]1C=C[C@@H]12",
   "reaction_energy": -1.69,
   "barrier": 2.13,
   "error": 0.04,
   "type": "[4+2] cycloaddition"
  }
 ]
}

{
 "reactant": "C#CC(=C=C)CCO",
 "reactions_ev": [
  {
   "product": "C#CC(=C)C=C.C=O",
   "reaction_energy": 0.24,
   "barrier": 1.85,
   "error": 0.01,
   "type": "loss of formaldehyde"
  },
  {
   "product": "C#CC1=C(C)OCC1",
   "reaction_energy": -1.37,
   "barrier": 2.35,
   "error": 0.01
  },
  {
   "product": "C=C=C1CCOC1=C",
   "reaction_energy": -1.18,
   "barrier": 2.56,
   "error": 0.01
  },
  {
   "product": "C#CC(=C=C)C=C.O",
   "reaction_energy": 0.44,
   "barrier": 2.95,
   "error": 0.01,
   "type": "loss of water"
  },
  {
   "product": "C=CC1=C=COCC1",
   "reaction_energy": -0.1,
   "barrier": 3.15,
   "error": 0.02
  }
 ]
}

{
 "reactant": "C=C(CC)CN.C=CCCON",
 "reactions_ev": [
  {
   "product": "CC/C(=C/N)CCCCCON",
   "reaction_energy": -1.23,
   "barrier": 1.54,
   "error": 0.04,
   "type": "addition"
  }
 ]
}

{
 "reactant": "C=C1CCC(=O)[C@@H]1[C@@H](C)OC",
 "reactions_ev": [
  {
   "product": "C=C1CCC(O)=C1C(C)OC",
   "reaction_energy": 0.0,
   "barrier": 3.26,
   "error": 0.02,
   "type": "[1,3] hydrogen shift"
  },
  {
   "product": "C=C1CC=C(O)[C@@H]1[C@@H](C)OC",
   "reaction_energy": 0.37,
   "barrier": 3.35,
   "error": 0.02,
   "type": "[1,3] hydrogen shift"
  },
  {
   "product": "C=C(CC=C=O)CC(C)OC",
   "reaction_energy": 1.05,
   "barrier": 3.94,
   "error": 0.02
  },
  {
   "product": "C[C@H]1OCC[C@H]2CCC(=O)[C@@H]21",
   "reaction_energy": -0.9,
   "barrier": 4.66,
   "error": 0.02
  }
 ]
}

{
 "reactant": "C/N=C/CN.NN1BCS1",
 "reactions_ev": [
  {
   "product": "CNC(CN)NN1BCS1",
   "reaction_energy": -0.68,
   "barrier": 1.88,
   "error": 0.03,
   "type": "addition"
  },
  {
   "product": "CSN(N)BC/N=C/CN",
   "reaction_energy": -0.84,
   "barrier": 2.55,
   "error": 0.03
  }
 ]
}

{
 "reactant": "C=C=C=C/N=C(\\CC)PC",
 "reactions_ev": [
  {
   "product": "CCC1(PC)CC#CC=N1",
   "reaction_energy": 0.67,
   "barrier": 1.47,
   "error": 0.03,
   "type": "ring closure (ring of 6)"
  }
 ]
}